Isomers by computed energy, kcal/mol (gas phase, no zero-point energy; best shapes found; from a machine-learned potential, ±0.6 kcal/mol)

| isomer | energy |
|---|---|
| CCN1SCNC(=O)C1=S | 0.0 |
| CC/[N+]([S-])=C1\SCN=C1O | 5.8 |
| C=NC(=O)C(=S)N(S)CC | 21.5 |
| C=NC1(O)SN(CC)C1=S | 30.3 |
| C=NC1OSN(CC)C1=S | 36.1 |

| isomer | energy |
|---|---|
| CSN1OCC(=O)C1=O | 0.0 |
| O=C1N2OCC1(O)CS2 | 2.9 |
| CON1SCC(=O)C1=O | 4.8 |
| O[C@@]12O[C@]13CON2SC3 | 77.0 |

| isomer | energy |
|---|---|
| CCC1=CCN=C1N(C)C | 0.0 |
| C=C=C(CC)C(=N)N(C)C | 27.9 |
| C=C/C(CC)=C(/[NH-])[N+](=C)C | 55.8 |

| isomer | energy |
|---|---|
| CO[C@@]1(C)C[C@@H](O)CCO1 | 0.0 |
| CCOC(C)(CC=O)OC | 15.7 |
| C=C[C@H](O)C[C@@](C)(O)OC | 16.6 |
| C=C(CC(O)CCO)OC | 19.4 |

| isomer | energy |
|---|---|
| CC1OC(=O)C=C1CO | 0.0 |
| CC(O)C(=C=C=O)CO | 47.1 |
| CC(O)C1=C=C(O)OC1 | 58.5 |
| CC1OC(O)=C=C1CO | 58.7 |

| isomer | energy |
|---|---|
| ClCc1ccnc(Cl)n1 | 0.0 |
| Cl/C=C1\C=CN=C(Cl)N1 | 17.1 |
| ClCC1=NC(Cl)=N[C]C1 | 74.7 |